Calculated reactions (electronic energies, gas phase; products apart; ±0.6 kcal/mol)

NC[C:1]1(CO)[NH:2][CH2:3][O:4]1 → NC[C:1](CO)=[NH:2].[CH2:3]=[O:4] (retro-[2+2] cycloaddition): broken C1-O4, N2-C3; barrier 33.8 kcal/mol, ΔE = 5.3 kcal/mol

NC[C:1]1(CO)[NH:2][CH2:3][O:4]1 → NC[C:1](CO)=[O:4].[NH:2]=[CH2:3] (retro-[2+2] cycloaddition): broken C1-N2, C3-O4; barrier 38.1 kcal/mol, ΔE = 2.7 kcal/mol

* * *

C[C@H](Cl)[C@@H:3]([O:2]C=[CH2:1])[CH3:4] → C([CH3:1])=[O:2].CC(Cl)[CH:3]=[CH2:4] (loss of acetaldehyde): broken O2-C3, C4-H5; formed C1-H5; barrier 47.6 kcal/mol, ΔE = 8.8 kcal/mol

C[C@H:3]([O:2]C=[CH2:1])[C@H:4](C)Cl → C([CH3:1])=[O:2].C/[CH:3]=[C:4](\C)Cl (loss of acetaldehyde): broken O2-C3, C4-H5; formed C1-H5; barrier 50.4 kcal/mol, ΔE = 6.6 kcal/mol